Computed reactant, transition state and product (electronic energies, gas phase; ±0.6 kcal/mol)

C#CCN(C=O)CCN → C#CCN1CCNC1O

19
reactant, positions in Å
C 0.23 -1.43 -0.40
N -0.21 -0.12 -0.82
C -1.35 0.01 -1.55
O -1.94 1.05 -1.75
C 0.31 1.04 -0.11
C 1.68 -1.59 -0.52
C 2.88 -1.71 -0.60
C -0.04 1.02 1.38
N -1.45 0.67 1.56
H -0.28 -2.17 -1.01
H -0.07 -1.61 0.64
H -1.68 -0.95 -1.97
H -0.14 1.91 -0.58
H 1.39 1.08 -0.23
H 3.93 -1.82 -0.68
H 0.24 2.00 1.78
H 0.56 0.28 1.90
H -1.72 0.77 2.53
H -2.04 1.29 1.02

19
transition state, 48 kcal/mol above the reactant
C 0.43 -1.35 -0.46
N -0.07 -0.03 -0.84
C -1.49 0.07 -0.59
O -2.14 1.11 -1.10
C 0.51 1.06 -0.05
C 1.87 -1.47 -0.70
C 3.05 -1.58 -0.88
C -0.21 1.00 1.32
N -1.57 0.60 0.94
H -0.10 -2.09 -1.05
H 0.24 -1.59 0.60
H -1.96 -0.92 -0.68
H 0.28 1.99 -0.55
H 1.59 0.94 0.03
H 4.09 -1.67 -1.06
H -0.20 1.96 1.83
H 0.24 0.25 1.97
H -2.07 0.04 1.62
H -2.17 1.37 0.22

19
product, 12 kcal/mol relative to the reactant
C 0.41 -1.33 -0.44
N -0.07 0.02 -0.75
C -1.46 0.15 -0.38
O -1.99 1.22 -1.10
C 0.57 1.04 0.09
C 1.82 -1.50 -0.80
C 2.98 -1.65 -1.07
C -0.21 1.01 1.42
N -1.53 0.45 1.05
H -0.19 -2.04 -1.00
H 0.29 -1.58 0.63
H -2.01 -0.78 -0.60
H 0.44 2.00 -0.40
H 1.63 0.84 0.19
H 4.00 -1.79 -1.32
H -0.30 2.00 1.85
H 0.28 0.37 2.16
H -1.73 -0.38 1.58
H -2.63 1.64 -0.52

Bond lengths, start to saddle to product (Å; atoms in order): N9–H19 1.01, 1.21, 2.25; C3–N9 3.18, 1.62, 1.46; O4–H19 2.78, 1.34, 0.96


CN(C=O)CCCO → C=CCN(C)C=O.O (loss of water)

19
reactant, positions in Å
C 1.23 -1.85 -0.55
N 1.31 -0.48 -0.11
C 2.36 -0.07 0.63
O 3.28 -0.77 1.00
C 0.24 0.43 -0.46
C -1.09 0.09 0.20
C -2.15 1.13 -0.09
O -1.80 2.41 0.41
H 0.99 -1.89 -1.61
H 2.20 -2.32 -0.37
H 0.47 -2.41 0.00
H 2.30 1.00 0.89
H 0.11 0.43 -1.55
H 0.53 1.44 -0.17
H -1.45 -0.89 -0.14
H -0.94 0.01 1.29
H -2.26 1.26 -1.17
H -3.12 0.81 0.30
H -1.85 2.38 1.37

19
transition state, 72 kcal/mol above the reactant
C 1.19 -1.91 -0.29
N 1.29 -0.47 -0.33
C 2.37 0.14 0.19
O 3.32 -0.41 0.72
C 0.20 0.28 -0.91
C -1.11 0.12 -0.17
C -2.00 1.22 -0.09
O -1.59 1.64 1.64
H 0.90 -2.29 -1.27
H 2.16 -2.32 -0.01
H 0.45 -2.23 0.44
H 2.32 1.24 0.10
H 0.09 -0.04 -1.96
H 0.49 1.33 -0.92
H -1.57 -0.86 -0.20
H -1.05 0.62 1.19
H -1.73 2.18 -0.51
H -3.06 1.06 0.00
H -2.31 1.44 2.25

19
product, 8 kcal/mol relative to the reactant
C 0.94 -1.86 -0.39
N 0.87 -0.41 -0.50
C 1.28 0.34 0.53
O 1.84 -0.09 1.54
C 0.03 0.17 -1.54
C -1.43 0.12 -1.21
C -2.14 1.21 -0.92
O 0.45 1.36 3.58
H 1.03 -2.29 -1.39
H 1.82 -2.12 0.20
H 0.06 -2.26 0.09
H 1.07 1.41 0.40
H 0.24 -0.36 -2.47
H 0.33 1.21 -1.68
H -1.91 -0.85 -1.22
H -0.35 0.86 3.42
H -1.68 2.19 -0.90
H -3.20 1.17 -0.69
H 1.11 0.92 3.03

Changing bonds at start, saddle and product (Å; atoms numbered as listed): C6–H16 1.09, 1.45, 4.82; C7–O8 1.42, 1.82, 5.19; O8–H16 2.70, 1.23, 0.95


CN(C=O)CS(C)=O → CN(C=O)[CH-][S+](C)O ([1,3] hydrogen shift)

17
reactant, positions in Å
C 0.15 -0.31 0.49
N -1.21 0.04 0.29
C -2.06 -0.81 -0.36
O -3.20 -0.55 -0.66
C -1.62 1.40 0.57
S 1.19 0.29 -0.89
C 2.71 -0.44 -0.26
O 0.77 -0.52 -2.06
H 0.53 0.11 1.43
H 0.27 -1.40 0.49
H -1.59 -1.78 -0.57
H -2.68 1.48 0.34
H -1.46 1.63 1.63
H -1.07 2.12 -0.03
H 3.48 -0.25 -1.00
H 2.98 0.03 0.68
H 2.56 -1.52 -0.14

17
transition state, 47 kcal/mol above the reactant
C 0.07 -0.53 0.25
N -1.25 -0.01 0.26
C -2.23 -0.64 -0.46
O -3.37 -0.24 -0.56
C -1.56 1.22 0.96
S 1.15 0.13 -1.06
C 2.72 -0.03 -0.23
O 0.98 -1.24 -1.82
H 0.55 -0.39 1.22
H 0.40 -1.57 -0.84
H -1.87 -1.57 -0.92
H -2.63 1.37 0.94
H -1.20 1.15 1.99
H -1.07 2.07 0.47
H 3.49 -0.15 -1.00
H 2.90 0.86 0.35
H 2.68 -0.92 0.40

17
product, 30 kcal/mol relative to the reactant
C 0.08 -0.17 0.39
N -1.26 0.29 0.30
C -2.23 -0.47 -0.28
O -3.40 -0.16 -0.36
C -1.60 1.56 0.92
S 1.02 -0.05 -0.93
C 2.65 -0.28 -0.22
O 1.10 -1.42 -1.97
H 0.39 -0.78 1.23
H 1.02 -2.21 -1.42
H -1.83 -1.41 -0.68
H -2.68 1.69 0.85
H -1.31 1.55 1.97
H -1.09 2.37 0.42
H 3.34 -0.51 -1.03
H 2.93 0.63 0.29
H 2.61 -1.11 0.48

Bond lengths, start to saddle to product (Å; atoms in order): C1–H10 1.09, 1.55, 2.88; O8–H10 2.74, 1.19, 0.97